Isomers by computed energy, kcal/mol (gas phase, no zero-point energy; best shapes found; ±0.7 kcal/mol)

isomer,energy
O=C[C@@]1(S)CC(=O)O[C@H]1O,0.0
C[C@@H]1OC(=O)O[C@@H](O)C1=S,7.3
O=C[C@]1(S)C[C@@H]1OC(=O)O,14.6
O=C1O[C@@H](O)[C@]2(S)C[C@@H]2O1,17.0
O=C(O)OC(O)C1(S)C=C1,39.6

---

isomer,energy
CCC1=NC(F)C1,0.0
FC1CC2(CC2)N1,15.3
NC(F)CC1=CC1,26.8